Calculated relative energies of isomers, kcal/mol (gas phase, electronic energies; best shapes found; ±0.8 kcal/mol)

isomer,energy
CCC1=C(/C=C/F)C(=O)C1C,0
CCC1=C(/C=C\F)C(=O)C1C,1
C/C=C1/C(=C\CF)C(=O)C1C,6
C[C@@H]1[C@@H]2/C(=C\CF)C(=O)[C@]12C,13
C[C@@H]1C(=O)C2=C1[C@@H](C)[C@H]2CF,41